Loss of hydrogen, calculated (gas phase, no zero-point energy; products apart; closed-shell steps only; machine-learned potential)

reaction energy in eV
OCC(O)C[SiH3] → OC1CO[SiH2]C1.[H][H]: -0.35 ± 0.02
CC(O)C(O)O → CC(O)C(=O)O.[H][H]: 0.49 ± 0.01
CC(=O)OCC(O)CO → CC(=O)OCC(=O)CO.[H][H]: 1.03 ± 0.02
OCC(O)CC(F)F → O=CC(O)CC(F)F.[H][H]: 1.16 ± 0.02
C=CC[C@H](ON)[C@H](O)CO → C=CC[C@H](ON)[C@@H](O)C=O.[H][H]: 1.05 ± 0.03
[SiH3]C1CC=C1Cl → [H][H].[SiH3]C1=CC=C1Cl: 2.94 ± 0.02
C[C@H](O)[C@H](O)CO → CC(=O)C(O)CO.[H][H]: 0.86 ± 0.01
OCCC(O)CO → O=CCC(O)CO.[H][H]: 0.96 ± 0.01
C[C@H](O)[C@@H](O)F → CC(=O)C(O)F.[H][H]: 1.12 ± 0.02
OCC(O)CC(F)(F)F → O=CC(O)CC(F)(F)F.[H][H]: 1.18 ± 0.03